Computed reactions, easiest found (gas phase, electronic energies; relative to the pair in contact; ±1.2 kJ/mol)

Reactant: CCCC(C)=[OH+].O
Product: CCC(C)(O)C[OH2+]
Reaction energy: 100 kJ/mol
Barrier: 199 kJ/mol